Isomers, calculated energies in kJ/mol (gas phase, electronic energies; best shapes found)

| isomer | energy |
|---|---|
| NCC1=C(S)C(=O)C1 | 0 |
| CC1(C(S)=C=O)CN1 | 54 ± 2 |
| O=C1C[C@]2(CN2)[C@H]1S | 62 ± 2 |
| O=C1C[C@]2(CN2)[C@@H]1S | 68 ± 2 |
| O/C(=C\S)CC1=NC1 | 96 ± 2 |
| OC1=C(S)C2(CN2)C1 | 102 ± 2 |
| NCC1=CC(O)=C1S | 195 ± 2 |

---

| isomer | energy |
|---|---|
| NCC[C@]12C=C[C@H](CC1)C2 | 0 |
| C=CC1(CCN)C=CCC1 | 44 ± 3 |
| C[C@H]1[C@H]2C=CC[C@@]12CCN | 49 ± 3 |

---

| isomer | energy |
|---|---|
| CC#CC1=C(C)OCSS1 | 0 |
| C=C=CC(=S)C(C)OC=S | 64 ± 3 |
| C=C=C=C1SSCOC1C | 70 ± 3 |
| CC1OCSCC#CC1=S | 91 ± 3 |
| C=C=C=C(C=C)SSCO | 103 ± 3 |
| C=CC#CSSCOC=C | 126 ± 3 |

---

| isomer | energy |
|---|---|
| CCNBO | 0 |
| BNCCO | 195 ± 1 |
| O[BH2-][NH+]1CC1 | 240 ± 1 |
| [OH2+][BH2-]N1CC1 | 339 ± 2 |

---

| isomer | energy |
|---|---|
| C=C(C=C(F)F)C(N)=O | 0 |
| NC(=O)CC#CC(F)F | 52 ± 3 |
| C=C(C=C(F)F)C(=N)O | 54 ± 3 |
| NC1(O)CC1=C=C(F)F | 278 ± 3 |

---

| isomer | energy |
|---|---|
| CN/C=C1/CNCC1=S | 0 |
| C/N=C\[C@]12CNC[C@H]1S2 | 52 ± 3 |
| C/N=C\C1=C(S)CNC1 | 64 ± 3 |
| C=N/C=C1/CNCC1S | 70 ± 3 |